Loss of water: 10 computed examples (electronic energies, gas phase; products apart; closed-shell steps only; machine-learned potential)

(barrier, reaction energy; kcal/mol)
- N/C(O)=C/C(N)(N)O → NC(=O)C=C(N)N.O: 19.6 ± 0.6, -14.1 ± 0.6
- C[C@](F)(CBr)[C@@]1(O)N[C@@H]1O → CC(F)([C]NC=O)CBr.O: 53.7 ± 0.7, 29.0 ± 0.7
- C=C(CSC)C(N)O → C=C(C=N)CSC.O: 54.5 ± 0.6, 11.4 ± 0.6
- C[C@H](C[C@@](C)(O)C=N)N(C)O → C/N=C(\C)CC(C)(O)C=N.O: 62.0 ± 0.8, -26.8 ± 0.8
- CN1C[C@H]1[C@@](N)(O)N(O)F → CN1CC1C(=N)N(O)F.O: 62.2 ± 0.7, 16.8 ± 0.7
- CS/C(C)=C/CO → C=CC(=C)SC.O: 62.7 ± 0.6, 9.7 ± 0.5
- CCC(CO)=C(C)C → C=C(C)C(=C)CC.O: 65.5 ± 0.4, 7.6 ± 0.3
- C[C@H](CO)[C@@H](O)SN → C=C(C)C(O)SN.O: 73.7 ± 0.6, 11.7 ± 0.6
- OCC(O)(CCl)C(O)=S → O.OC/C(=C/Cl)C(O)=S: 75.5 ± 0.7, 19.1 ± 0.6
- C[C@H](N)[C@H](O)ON → CC(N)/C=[NH+]\[O-].O: 119.5 ± 0.5, 15.8 ± 0.5